Lowest calculated barriers found (electronic energies, gas phase; reactants and products apart)

**CC(=O)/C=C/C(=O)O.NN**
1. CC(O)(/C=C/C(=O)O)NN; activation energy 126 ± 3 kJ/mol, reaction energy -56 ± 3 kJ/mol
2. CC(=O)CC(NN)C(=O)O; activation energy 295 ± 3 kJ/mol, reaction energy -82 ± 3 kJ/mol


**CC1N=C(F)S1.CNC#CNO**
1. CN[C][C@]1(NO)N2[C@H](C)S[C@]21F; activation energy 65 ± 4 kJ/mol, reaction energy 4 ± 4 kJ/mol
2. CNC(=C=NO)[C@]1(F)N[C@H](C)S1; activation energy 79 ± 4 kJ/mol, reaction energy -152 ± 4 kJ/mol
3. CNC#CN(O)/C(F)=N\C(C)S; activation energy 200 ± 4 kJ/mol, reaction energy -72 ± 4 kJ/mol


**C=CC(=O)CCC(C)=O**
1. C=CC1(O)CC=C(C)O1; activation energy 190 ± 2 kJ/mol, reaction energy 38 ± 2 kJ/mol
2. C=CC1(O)CCC(=C)O1; activation energy 207 ± 2 kJ/mol, reaction energy 42 ± 2 kJ/mol
3. CC1=CCC(=O)C(C)O1; activation energy 228 ± 2 kJ/mol, reaction energy -2 ± 2 kJ/mol
4. CC1=CCC(=O)CCO1; activation energy 237 ± 2 kJ/mol, reaction energy 17 ± 2 kJ/mol
5. C=C=C1CCC(C)(O)O1; activation energy 260 ± 2 kJ/mol, reaction energy 96 ± 2 kJ/mol
6. C=CC(=O)CCC(=C)O; activation energy 293 ± 2 kJ/mol, reaction energy 47 ± 2 kJ/mol
7. C=C/C(O)=C/CC(C)=O; activation energy 295 ± 2 kJ/mol, reaction energy 28 ± 2 kJ/mol
8. C=C/C(O)=C\CC(C)=O; activation energy 295 ± 2 kJ/mol, reaction energy 51 ± 2 kJ/mol
9. C=C=C(O)CCC(C)=O; activation energy 307 ± 2 kJ/mol, reaction energy 112 ± 2 kJ/mol


**C=C/C(CN)=C(/C)C=O**
1. C/C=C(/CN)C(C)=C=O; activation energy 130 ± 3 kJ/mol, reaction energy 1 ± 3 kJ/mol
2. CC1C(=O)CC=C1CN; activation energy 181 ± 3 kJ/mol, reaction energy -90 ± 3 kJ/mol


**C=[N+]=[N-].CC(=O)/C=C/CF**
1. CC(=O)[C@H]1N=NC[C@@H]1CF; activation energy 47 ± 3 kJ/mol, reaction energy -154 ± 3 kJ/mol
2. CC(=O)[C@H]1CN=N[C@@H]1CF; activation energy 47 ± 3 kJ/mol, reaction energy -155 ± 3 kJ/mol
3. CC1(/C=C/CF)CN=NO1; activation energy 65 ± 3 kJ/mol, reaction energy -31 ± 3 kJ/mol
4. CC1(/C=C/CF)N=NCO1; activation energy 85 ± 3 kJ/mol, reaction energy -87 ± 3 kJ/mol
5. CC1(/C=C/CF)CO1.N#N; activation energy 91 ± 3 kJ/mol, reaction energy -194 ± 3 kJ/mol
6. C#[N+][N-]C(C)(O)/C=C/CF; activation energy 148 ± 3 kJ/mol, reaction energy 59 ± 3 kJ/mol


**ON1[C@@H]2C=C(Cl)C[C@H]1N2O**
1. O/N=C/C=C(/Cl)C/C=N/O; activation energy 124 ± 9 kJ/mol, reaction energy -79 ± 3 kJ/mol
2. O=N[C@H]1C[C@H](Cl)C=CN1O; activation energy 166 ± 3 kJ/mol, reaction energy -39 ± 3 kJ/mol
3. O.O=NC1CC(Cl)=CC=N1; activation energy 200 ± 3 kJ/mol, reaction energy -131 ± 3 kJ/mol
4. ON1[C@@H]2C[C@]3(Cl)C[C@H]1N2O3; activation energy 260 ± 3 kJ/mol, reaction energy -59 ± 3 kJ/mol